Calculated reaction energies (gas phase, no zero-point energy; relative to separate molecules; products apart, ions in contact; closed-shell steps only; from a machine-learned potential)

From CB(C)COCN

| product | reaction energy (kcal/mol) |
|---|---|
| C=N.CB(C)CO | 20 ± 1 |
| C.C/B=C\OCN | 50 ± 1 |

From C/C(C(F)=S)=C(\Cl)ON

| product | reaction energy (kcal/mol) |
|---|---|
| CC(N)(C(=O)Cl)C(F)=S | -53 ± 1 |
| C/C(C(=O)Cl)=C(\F)SN | -43 ± 1 |

From CN[C@H](CF)CN(C)[C@@H](N)F

| product | reaction energy (kcal/mol) |
|---|---|
| CNC(CF)C[NH+](C)C=N.[F-] | 41 ± 1 |

From C/C=C/C(F)(CO)SN=S

| product | reaction energy (kcal/mol) |
|---|---|
| CC1SN=S2C1C2(F)CO | 13 ± 2 |
| C/C=C/C(F)=C/O.S=NS | 19 ± 2 |
| C=O.CC/C=C(/F)SN=S | 27 ± 2 |
| CC=C=C(F)CO.S=NS | 41 ± 2 |
| CC1C=C(F)SN(CO)S1 | -18 ± 2 |

From CO/N=C(/C)C(=O)SC

| product | reaction energy (kcal/mol) |
|---|---|
| C=S.CONC(C)=C=O | 56 ± 1 |
| C=C(NOC)C(=O)SC | 10 ± 1 |
| CO/C(SC)=C(/C)N=O | 30 ± 1 |

From C=C1CCPO1.FC(Br)C1=CC1

| product | reaction energy (kcal/mol) |
|---|---|
| FC(Br)C1(CC2=CCPO2)CC1 | -56 ± 1 |
| C[C@]1(C2([C@@H](F)Br)C=C2)CCPO1 | -28 ± 1 |

From O=C(S)C1=NNC(Br)C1=O

| product | reaction energy (kcal/mol) |
|---|---|
| O=C1C(C(O)=S)=NNC1Br | 3 ± 1 |
| O=C=S.OC1=C=NNC1Br | 64 ± 1 |
| O=C(S)c1n[nH]c(Br)c1O | -18 ± 1 |

From C[C@H]1CCO[C@]1(CO)N(C)C

| product | reaction energy (kcal/mol) |
|---|---|
| CCCCO/C(=C/O)N(C)C | 17 ± 1 |
| CN(C)[C@@H]1CCO[C@]1(C)CO | 1 ± 1 |

From C=C(OCN)C(N)(O)Cl

| product | reaction energy (kcal/mol) |
|---|---|
| C=C(OCN)C(=[NH2+])O.[Cl-] | -4 ± 1 |
| C=C(OCN)C(=O)Cl.N | 3 ± 1 |
| C=C(O)C(N)(O)Cl.C=N | 17 ± 1 |

From C=C=NOC(=O)CC

| product | reaction energy (kcal/mol) |
|---|---|
| CCC(=O)OCC#N | -59 ± 1 |
| C#CN=O.CCC=O | 61 ± 1 |

From CN[C@H]1N=C[C@@H]1C

| product | reaction energy (kcal/mol) |
|---|---|
| C/C=C/N=C/NC | -18 ± 1 |
| C/C=C\N=C/NC | -14 ± 1 |
| C#N.C/C=C/NC | 1 ± 1 |
| C=N.CC1C=NC1 | 22 ± 1 |
| C/N=C/C(C)C=N | -13 ± 1 |
| [C-]#[N+]C(CC)NC | -8 ± 1 |

From C=C1CSSC1(C)N=O

| product | reaction energy (kcal/mol) |
|---|---|
| CC1=C(CN=O)CSS1 | -1 ± 1 |
| C=C1C=[S+]SC1(C)N[O-] | 23 ± 2 |
| C#CCSS/C(C)=N/O | 14 ± 1 |
| C=C(C=S)C(C)(S)N=O | 19 ± 1 |